Lowest calculated barriers found (gas phase, no zero-point energy; products apart; closed-shell steps only)

# CNC/C(C)=C(/C)C=N
  CN/C=C(C)/C(C)=C\N   energy change -2.5 ± 0.6 kcal/mol, activation energy 29.9 ± 0.6 kcal/mol  ([1,5] hydrogen shift)
  C=C(C)C(C)C=N.C=N   energy change 18.1 ± 0.6 kcal/mol, activation energy 56.7 ± 0.7 kcal/mol

* * *

# C[C@H](NCO)[C@@H](O)F
  C=O.C[C@H](N)[C@@H](O)F   energy change 15.1 ± 0.6 kcal/mol, activation energy 43.0 ± 0.6 kcal/mol  (loss of formaldehyde)
  CC(C=O)NCO.F   energy change 13.6 ± 0.6 kcal/mol, activation energy 44.9 ± 0.6 kcal/mol  (loss of hydrogen fluoride)
  C=N[C@@H](C)[C@@H](O)F.O   energy change 10.8 ± 0.6 kcal/mol, activation energy 56.4 ± 0.6 kcal/mol  (loss of water)
  C/C(=C\F)NCO.O   energy change 21.7 ± 0.6 kcal/mol, activation energy 79.3 ± 0.6 kcal/mol  (loss of water)

* * *

# CNP[C@H](C)[C@](C)(O)[SiH3]
  CN[SiH2][C@@](C)(O)[C@@H](C)P   energy change -12.4 ± 0.6 kcal/mol, activation energy 42.0 ± 0.6 kcal/mol
  C/C=C(\C)[SiH3].CNPO   energy change -3.6 ± 0.6 kcal/mol, activation energy 59.9 ± 0.6 kcal/mol
  CNP[C@H](C)[C@](C)([OH2+])[SiH2-]   energy change 54.8 ± 0.7 kcal/mol, activation energy 60.4 ± 0.6 kcal/mol  ([1,3] hydrogen shift)
  CNP/C(C)=C(\C)[SiH3].O   energy change 8.2 ± 0.7 kcal/mol, activation energy 65.1 ± 0.6 kcal/mol  (loss of water)
  CC(=O)[SiH3].CCPNC   energy change 13.6 ± 0.6 kcal/mol, activation energy 85.8 ± 0.6 kcal/mol

* * *

# C[C@H]1CO[C@H]1OC=O
  C=CC.O=COC=O   energy change 2.3 ± 0.3 kcal/mol, activation energy 58.0 ± 0.3 kcal/mol  (retro-[2+2] cycloaddition)
  C[C@H]1CO[C@H]1O.[C-]#[O+]   energy change 9.1 ± 0.3 kcal/mol, activation energy 66.0 ± 0.3 kcal/mol  (loss of carbon monoxide)
  C/C=C\OC=O.C=O   energy change 15.7 ± 0.3 kcal/mol, activation energy 67.7 ± 0.3 kcal/mol  (retro-[2+2] cycloaddition)
  CC(C=O)COC=O   energy change -13.9 ± 0.3 kcal/mol, activation energy 73.3 ± 0.3 kcal/mol

* * *

# CCN(N)[SiH](OCCl)C(=O)Cl
  CCN(N)[SiH](Cl)OCCl.[C-]#[O+]   energy change -24.2 ± 0.8 kcal/mol, activation energy 13.5 ± 0.8 kcal/mol  (loss of carbon monoxide)
  C=O.CCN(N)[SiH](Cl)C(=O)Cl   energy change 15.8 ± 0.8 kcal/mol, activation energy 39.3 ± 0.8 kcal/mol  (loss of formaldehyde)
  CCN[Si](N)(OCCl)C(=O)Cl   energy change -56.9 ± 0.8 kcal/mol, activation energy 57.6 ± 0.8 kcal/mol
  C=C.NN[SiH](OCCl)C(=O)Cl   energy change 26.4 ± 0.8 kcal/mol, activation energy 81.9 ± 0.8 kcal/mol  (loss of ethylene)

* * *

# N[C@@]12OC[C@@H]1CO2
  C=CCOC(N)=O   energy change -41.3 ± 0.5 kcal/mol, activation energy 28.2 ± 0.6 kcal/mol
  N=C1OCC1CO   energy change -15.2 ± 0.5 kcal/mol, activation energy 34.8 ± 0.5 kcal/mol
  C=O.NC1=CCO1   energy change 23.6 ± 0.5 kcal/mol, activation energy 35.4 ± 0.5 kcal/mol  (retro-[2+2] cycloaddition)